Calculated reactions (gas phase, electronic energies; relative to separate molecules; closed-shell steps only)

# C=CB(C)ON.NC1(N=O)CO1
→ CB(ON)[C@@H](C)N[C@@]1(N=O)CO1: barrier 58.7 ± 0.9 kcal/mol


# C=C[C@@]1([SiH3])C(=O)C(C)(C)[C@@H]1N
→ C=CC(=[SiH2])C(N)C(C)(C)C=O: barrier 54.5 ± 0.8 kcal/mol
→ C=C/C([SiH3])=C(\N)C(C)(C)C=O: barrier 76.0 ± 0.8 kcal/mol
→ C=C[C@@]([SiH3])(C=O)[C@@H](N)C(=C)C: barrier 76.9 ± 0.8 kcal/mol
→ C[C@@]12CCC[C@@]([SiH3])(C1=O)[C@H]2N: barrier 112.4 ± 0.8 kcal/mol


# C=NC(C)=C=C(C)C
→ C#N.CC#CC(C)C: barrier 44.9 ± 0.6 kcal/mol
→ C/N=C(/C)C1=C(C)C1: barrier 55.9 ± 0.7 kcal/mol
→ C=N/C(C)=C\C(=C)C: barrier 66.1 ± 0.6 kcal/mol
→ CC#C/C(C)=N\CC: barrier 69.6 ± 0.6 kcal/mol


# C/C=C(\N)CCN
→ C=C(N)CC.C=N: barrier 48.0 ± 0.5 kcal/mol
→ CCC1(N)CCN1: barrier 63.9 ± 0.5 kcal/mol
→ C=C/C(N)=C/C.N: barrier 65.5 ± 0.5 kcal/mol
→ CCC(=N)CCN: barrier 70.3 ± 0.5 kcal/mol
→ C/C=C(\[NH3+])[CH-]CN: barrier 77.0 ± 0.5 kcal/mol


# O=CC1(F)C=CCS1
→ F.O=Cc1cccs1: barrier 51.0 ± 0.6 kcal/mol
→ OC1SC=CC=C1F: barrier 51.2 ± 0.6 kcal/mol
→ F.O=CC1=C=CCS1: barrier 55.3 ± 0.6 kcal/mol
→ F.O=C=C1C=CCS1: barrier 59.3 ± 0.6 kcal/mol
→ C=O.Fc1cccs1: barrier 64.3 ± 0.6 kcal/mol
→ O=C/C(F)=C\CC=S: barrier 66.3 ± 0.6 kcal/mol


# O=C[SiH2]OCCCl
→ [CH2-]/[O+]=[SiH]\OCCCl: barrier 52.7 ± 0.5 kcal/mol
→ O=C=[SiH]OCCCl.[H][H]: barrier 58.6 ± 0.5 kcal/mol
→ O/C=[SiH]/OCCCl: barrier 60.5 ± 0.5 kcal/mol
→ C=CO[SiH2]C=O.Cl: barrier 64.4 ± 0.5 kcal/mol
→ C=CCl.O=C[SiH2]O: barrier 69.2 ± 0.5 kcal/mol
→ CC(Cl)O[SiH2]C=O: barrier 69.3 ± 0.5 kcal/mol
→ O[C@@H]1[SiH2]OC[C@H]1Cl: barrier 83.2 ± 0.6 kcal/mol


# C=C=C(CCl)OCC
→ C=C.C=CC(=O)CCl: barrier 46.2 ± 0.6 kcal/mol
→ CC#CCCl.CC=O: barrier 50.7 ± 0.6 kcal/mol
→ C#CC(=C)OCC.Cl: barrier 52.3 ± 0.6 kcal/mol
→ C=C(Cl)C(=C)OCC: barrier 54.6 ± 0.6 kcal/mol
→ C=C=C=CCl.CCO: barrier 79.0 ± 0.6 kcal/mol


# C=C/C(O)=N/C#CCF
→ C=CC(=O)N=C=CCF: barrier 27.0 ± 0.7 kcal/mol
→ C=C=C(O)NC#CCF: barrier 77.3 ± 0.6 kcal/mol
→ C=C=C=NC#CCF.O: barrier 95.9 ± 0.6 kcal/mol


# C#CC/C=[N+](/C)[O-]
→ C#C/C=C/N(C)O: barrier 30.9 ± 0.5 kcal/mol
→ C#CC/C=[N+](/[CH2-])O: barrier 55.9 ± 0.5 kcal/mol
→ [CH]N(C)OC=C=C: barrier 64.0 ± 0.5 kcal/mol
→ CN1C=CC=CO1: barrier 71.6 ± 0.5 kcal/mol
→ CN1CC=C=CO1: barrier 74.4 ± 0.5 kcal/mol
→ [CH]N(C)OCC#C: barrier 89.2 ± 0.5 kcal/mol


# CON/C=C1/SCCN1C
→ C=O.CN1CCSC1C=N: barrier 20.4 ± 0.7 kcal/mol


# O/C=C\CCO.O=C(C=S)CS
→ O=C[C@@H](CCO)[C@@](O)(C=S)CS: barrier 19.1 ± 0.8 kcal/mol
→ O=C(C=S)CSC(O)CCCO: barrier 40.7 ± 0.9 kcal/mol
→ OCCC(CO)O/C(C=S)=C\S: barrier 41.6 ± 0.9 kcal/mol
→ O/C=C(\CCO)S/C=C(/O)CS: barrier 54.5 ± 0.8 kcal/mol


# COc1ccc([SiH2]OCNC(C)=O)cc1
→ C.COc1ccc([SiH2]OCN=C=O)cc1: barrier 89.9 ± 1.1 kcal/mol